Isomers by computed energy, kcal/mol (gas phase, electronic energies; best shapes found; from a machine-learned potential, ±0.7 kcal/mol)

NC1=CC2OCCCN=C2C=C1  0.0
NC1=CC/C(=N/CCC=O)C=C1  0.3
Nc1ccc(N2CCCO2)cc1  8.1

C/C=C(\C)C(=O)SN  0.0
C=CC(C)C(=O)SN  4.4
C=C/C(C)=C(/O)SN  15.5